Loss of methylamine, calculated (gas phase, electronic energies; products apart; closed-shell steps only; ±0.6 kcal/mol)

barrier, reaction energy in kcal/mol
CC(C)(O)C(C)(O)CN>>CC(=O)C(C)(C)O.CN  97.4  +14.5
CN[C@@H](O)[C@]1(Cl)C=CN1>>CN.O=CC1(Cl)C=CN1  41.3  +18.4
C/C=N/NC>>CC#N.CN  57.0  -16.4
NCC(O)(F)CO>>CN.O=C(F)CO  92.7  +13.9